Calculated barriers (gas phase, electronic energies; closed-shell steps only; machine-learned potential, ±3 kJ/mol)

reactant: C[C@H]1NC(C)(C)C[C@@H]1O
product: C=C(C)C[C@H](O)[C@@H](C)N
barrier: 285 kJ/mol

reactant: C[C@H]1NC(C)(C)C[C@@H]1O
product: C=CC(O)CC(C)(C)N
barrier: 297 kJ/mol

reactant: C[C@H]1NC(C)(C)C[C@@H]1O
product: CC1=CCC(C)(C)N1.O
barrier: 299 kJ/mol

reactant: C[C@H]1NC(C)(C)C[C@@H]1O
product: CC(C=O)NC(C)(C)C
barrier: 351 kJ/mol

reactant: C[C@H]1NC(C)(C)C[C@@H]1O
product: CCNC(C)(C)CC=O
barrier: 371 kJ/mol

reactant: C=CC(C)(C)C(=S)C(C)(C)O
product: C=CC(C)(C)C1(S)OC1(C)C
barrier: 202 kJ/mol

reactant: C=CC(C)(C)C(=S)C(C)(C)O
product: CC1OC(C)(C)C(=S)C1(C)C
barrier: 215 kJ/mol

reactant: C=CC(C)(C)C(=S)C(C)(C)O
product: CC1(C)CCOC(C)(C)C1=S
barrier: 270 kJ/mol

reactant: C=CC(C)(C)C(=S)C(C)(C)O
product: C=CC(C)(C)C(=S)C(=C)C.O
barrier: 309 kJ/mol

reactant: C=CC(C)(C)C(=S)C(C)(C)O
product: C=C=C(C)C.CC(C)(O)C=S
barrier: 329 kJ/mol

reactant: C=CC(C)(C)C(=S)C(C)(C)O
product: C=CC(C)(C)C=S.CC(C)=O
barrier: 363 kJ/mol

reactant: C=CC(C)(C)C(=S)C(C)(C)O
product: C.C=CC(C)(C)C(=S)C(C)=O
barrier: 377 kJ/mol